Calculated barriers (gas phase, electronic energies; ±0.6 kcal/mol)

reactant: CSN(C)C(O)=C=NS
product: CSN(C)C(=O)C#N.S
barrier: 13.9 kcal/mol

reactant: CSN(C)C(O)=C=NS
product: CSN(C)C(=O)/C=N\S
barrier: 32.5 kcal/mol